Easiest reactions found, calculated (gas phase, electronic energies; reactants and products apart; closed-shell steps only; ±0.7 kcal/mol)

C#CCOC#C.C=CC=C=NN
→ C#COCC1=C/C(=N/N)C=CC1: barrier 21 kcal/mol, ΔE = -84 kcal/mol
→ C#COC=C=CN(N)/C=C/C=C: barrier 42 kcal/mol, ΔE = -30 kcal/mol

---

NS[C@@](F)(CP)O[C@H](N)S
→ NC=S.NSC(O)(F)CP: barrier 28 kcal/mol, ΔE = -3 kcal/mol
→ NS[C@@](F)(CP)O[C@H]([NH3+])[S-]: barrier 34 kcal/mol, ΔE = 18 kcal/mol
→ N=CS.NSC(O)(F)CP: barrier 34 kcal/mol, ΔE = 9 kcal/mol
→ N=COC(F)(CP)SN.S: barrier 40 kcal/mol, ΔE = 11 kcal/mol

---

C=NN1C[C@@H]2C[C@@](N)(NO)[C@@H]21
→ C=NN1C[C@@H]2C/C(=N\O)[C@@H]21.N: barrier 53 kcal/mol, ΔE = 7 kcal/mol
→ C=NN1C[C@@H]2CC(=N)[C@@H]21.NO: barrier 62 kcal/mol, ΔE = 20 kcal/mol
→ C=NN1CC(C/C(N)=N\O)C1: barrier 67 kcal/mol, ΔE = -21 kcal/mol
→ C=NN1C[C@H](C)[C@@H]1C(=N)NO: barrier 93 kcal/mol, ΔE = -18 kcal/mol

---

S=CC1=C2OCC2C1
→ C=CCC(=C=O)C=S: barrier 14 kcal/mol, ΔE = -56 kcal/mol
→ C=C(C=S)C1=CCO1: barrier 22 kcal/mol, ΔE = -32 kcal/mol
→ S/C=C1\[C@@H]2[C@H]3CO[C@]132: barrier 39 kcal/mol, ΔE = 20 kcal/mol

---

CB1COC1=S.N=CSC1=CN1
→ CB1COC1SN1C=C1SC=N: barrier 33 kcal/mol, ΔE = -5 kcal/mol

---

FCC1=NCC=CC1
→ C=CC=C.N#CCF: barrier 54 kcal/mol, ΔE = 28 kcal/mol
→ FC[C@@]12C[C@@H]1CC=N2: barrier 63 kcal/mol, ΔE = 8 kcal/mol
→ FC[C@@H]1C=C[C@H]2CN12: barrier 63 kcal/mol, ΔE = 21 kcal/mol
→ FCC1=[NH+][CH-]C=CC1: barrier 64 kcal/mol, ΔE = 22 kcal/mol
→ F/C=C1\CC=CCN1: barrier 65 kcal/mol, ΔE = 8 kcal/mol
→ FC[C@@H]1C=C[C@@H]2CN21: barrier 67 kcal/mol, ΔE = 23 kcal/mol
→ C=C1CC=CC=N1.F: barrier 87 kcal/mol, ΔE = 9 kcal/mol